Addition: 15 computed examples (gas phase, no zero-point energy; relative to separate molecules; closed-shell steps only; machine-learned potential)

reaction energy in kJ/mol
- C/C=C/S(C)=O.O → CC(O)[CH-][S+](C)O: 57 ± 2
- C=C/C=C/N(C)C.C=P → C=PC/C=C\CN(C)C: -74 ± 3
- C=C/C=C\CF.C=CC=C → C=C[C@@H](C)[C@H](C=C)/C=C/F: -76 ± 3
- C=C(C)c1ccc(Cl)cc1.F → C=C(C)C1=CC=C(Cl)C(F)C1: 73 ± 3
- C=C/C=C/[SiH3].c1c[nH]cn1 → C[C@@H](/C=C/[SiH3])[C@H]1C=NC=N1: -25 ± 3
- C=C/C=C/C(F)(F)F.O → C=CCC(O)C(F)(F)F: -42 ± 3
- C=C(C)C=O.CS → CSC/C(C)=C\O: -56 ± 2
- C=CC=C.Cl → C/C=C/CCl: -70 ± 1
- C=C/C=C\C(F)F.[SiH4] → C/C=C\C([SiH3])C(F)F: -125 ± 2
- C/C=C/[Si](C)(C)C.Cl → CCC(Cl)[Si](C)(C)C: -71 ± 2
- C/C=C/C(N)=O.CCO → C[C@H](CC(N)=O)[C@@H](C)O: -110 ± 3
- C=C/C=C/OC.C=CO → C=C=C[C@@H](OC)[C@@H](C)O: -34 ± 2
- C#N.C=C/C=C\C → C/C=C\C(C)C#N: -111 ± 2
- C=C/C=C/C(C)C.P → C=CCC(P)C(C)C: -72 ± 2
- C=CC=C.C=P → C=PC/C=C\C: -107 ± 2